Isomers, calculated energies in kcal/mol (gas phase, electronic energies; best shapes found; ±0.6 kcal/mol)

isomer,energy
C/N=C(/CC=O)CCO,0.0
C=N/C(=C\CO)CCO,11.1
C/N=C(\CCO)C1CO1,24.1
CN1OCC=C1CCO,34.2
C[NH+]1OC=C[C-]1CCO,84.9

isomer,energy
C#CC(=C=C)B1CO1,0.0
C=C=C=C=CC1BO1,13.0
C#CC(BC=O)=C=C,21.1
C=C1[BH-]=C[O+]=CC#C1,37.2